Easiest reactions found, calculated (gas phase, electronic energies; products apart; closed-shell steps only; machine-learned potential, ±2 kJ/mol)

reaction, reaction energy, barrier (kJ/mol)
CO[C@@H](C(C)C)[C@@H](C)C=N -> COC(C)(C)CC(C)C=N | -10 | 409
CO[C@@H](C(C)C)[C@@H](C)C=N -> C#N.CCC(OC)C(C)C | 32 | 419
CSC1CCCN1 -> C1=CNCC1.CS | 90 | 204
CSC1CCCN1 -> C[NH+]1CCCC1[S-] | 79 | 305
CSC1CCCN1 -> CSC1C[CH-]C[NH2+]1 | 310 | 335
CSC1CCCN1 -> C=NC(CC)SC | 53 | 450